Computed reactions, easiest found (gas phase, no zero-point energy; reactants and products apart; closed-shell steps only; from a machine-learned potential)

From Oc1ccc(-c2ccc(Cl)cc2)cc1
1. O=C1C=CC(c2ccc(Cl)cc2)=CC1; barrier 73.5 ± 1.0 kcal/mol   ΔE = 19.3 ± 1.0 kcal/mol  (hydrogen shift)
2. O=C1C=CC(c2ccc(Cl)cc2)C=C1; barrier 114.4 ± 1.0 kcal/mol   ΔE = 21.0 ± 1.0 kcal/mol  ([1,5] hydrogen shift)


From CCCB(N)CC
1. C=CC.CCBN; barrier 58.4 ± 0.5 kcal/mol   ΔE = 31.3 ± 0.5 kcal/mol  (loss of propene)
2. CC.NB1CCC1; barrier 79.2 ± 0.5 kcal/mol   ΔE = 28.8 ± 0.5 kcal/mol  (loss of ethane)
3. CC.CCCB=N; barrier 79.8 ± 0.5 kcal/mol   ΔE = 30.1 ± 0.5 kcal/mol  (loss of ethane)
4. CCB=N.CCC; barrier 79.9 ± 0.5 kcal/mol   ΔE = 30.4 ± 0.5 kcal/mol
5. CC.CCC=BN; barrier 83.8 ± 0.5 kcal/mol   ΔE = 50.7 ± 0.5 kcal/mol  (loss of ethane)


From CC(=O)[C@@H]1[C@@H](S)ON1C
1. C/N=C/C(C)=O.O=CS; barrier 35.2 ± 2.1 kcal/mol   ΔE = -35.7 ± 0.6 kcal/mol  (retro-[2+2] cycloaddition)
2. C=N[C@H](C(C)=O)[C@H](O)S; barrier 35.2 ± 2.1 kcal/mol   ΔE = -42.8 ± 0.6 kcal/mol
3. CC(=O)C(C=S)N(C)O; barrier 37.2 ± 0.6 kcal/mol   ΔE = -6.8 ± 0.6 kcal/mol
4. C=NOC(S)/C=C(/C)O; barrier 46.1 ± 0.7 kcal/mol   ΔE = -6.2 ± 0.6 kcal/mol
5. CC(=O)C(C=[SH+])N(C)[O-]; barrier 49.6 ± 2.1 kcal/mol   ΔE = 22.3 ± 2.1 kcal/mol  (ring opening)
6. C=NOC(S)/C=C(\C)O; barrier 63.6 ± 0.6 kcal/mol   ΔE = -3.8 ± 0.6 kcal/mol


From CC1C=NC=CN1C
1. CC1=CN=CCN1C; barrier 50.5 ± 0.6 kcal/mol   ΔE = -1.1 ± 0.6 kcal/mol  ([1,5] hydrogen shift)
2. C[C@@H]1N=CC=N[C@@H]1C; barrier 58.1 ± 0.6 kcal/mol   ΔE = -6.5 ± 0.6 kcal/mol  ([1,5] shift of a group)
3. C[C@@H]1N=CC=N[C@H]1C; barrier 59.8 ± 0.6 kcal/mol   ΔE = -7.1 ± 0.6 kcal/mol  ([1,5] shift of a group)
4. C[C@@H]1CN=C[C@H]2CN12; barrier 66.6 ± 0.6 kcal/mol   ΔE = 11.1 ± 0.6 kcal/mol
5. C\C=C/N=C\C=N\C; barrier 67.4 ± 2.1 kcal/mol   ΔE = 13.4 ± 0.6 kcal/mol  (ring opening)
6. C=C/C=N\C/C=N/C; barrier 68.8 ± 0.6 kcal/mol   ΔE = 17.6 ± 0.6 kcal/mol
7. CN1CC=N[C@@H]2C[C@@H]21; barrier 72.8 ± 0.6 kcal/mol   ΔE = 17.0 ± 0.6 kcal/mol


From C1=CSCCC1.C=NCSCF
1. FCS/C=N\CC1CCCCS1; barrier 34.3 ± 0.9 kcal/mol   ΔE = -28.2 ± 0.8 kcal/mol  (addition)
2. CN(CSCF)C1C=CCCS1; barrier 41.5 ± 0.9 kcal/mol   ΔE = -13.0 ± 0.8 kcal/mol  (addition)
3. FCSCNCC1[C]SCCC1; barrier 61.7 ± 0.9 kcal/mol   ΔE = 20.4 ± 0.8 kcal/mol  (addition)


From COC(=O)c1ccc(O[N+](=O)[O-])cc1
1. COC(=O)C1=CC(ON=O)C(=O)C=C1; barrier 34.2 ± 2.2 kcal/mol   ΔE = -7.0 ± 1.0 kcal/mol  (sigmatropic shift)


From C/C(S)=C/[NH+](C)[BH2-]C(=O)Cl
1. CC(=S)C1OC(Cl)[BH2-][NH+]1C; barrier 63.2 ± 0.7 kcal/mol   ΔE = 10.6 ± 0.7 kcal/mol


From NC[C@H]1[C@@H]2[C@H](Br)[C@@H]12
1. NC/C=C/C=C/Br; barrier 45.3 ± 0.5 kcal/mol   ΔE = -24.6 ± 0.5 kcal/mol
2. [NH3+]C[C-]1[C@@H]2C(Br)[C@@H]12; barrier 70.2 ± 0.5 kcal/mol   ΔE = 69.5 ± 0.6 kcal/mol  ([1,3] hydrogen shift)
3. BrC1[C@H]2C[C@H]12.C=N; barrier 109.0 ± 0.6 kcal/mol   ΔE = 22.8 ± 0.5 kcal/mol


From CN(C)C(C)(C)C(O)F
1. CN(C)C(C)(C)C=O.F; barrier 48.0 ± 0.6 kcal/mol   ΔE = 13.4 ± 0.6 kcal/mol  (loss of hydrogen fluoride)
2. C[NH+](C)C(C)(C)[C-](O)F; barrier 68.4 ± 0.6 kcal/mol   ΔE = 66.7 ± 0.6 kcal/mol  ([1,3] hydrogen shift)
3. C[C@@H](O)[C@@](C)(F)N(C)C; barrier 85.6 ± 0.6 kcal/mol   ΔE = 0.1 ± 0.6 kcal/mol
4. CC(C)N(C)C.O=CF; barrier 88.0 ± 0.6 kcal/mol   ΔE = 12.2 ± 0.6 kcal/mol


From C1=CNCN=1.C=C=C(Br)CC
1. C=C1C2=NCN[C@@H]2[C@@]1(Br)CC; barrier -0.9 ± 0.8 kcal/mol   ΔE = -74.8 ± 0.8 kcal/mol  ([2+2] cycloaddition)


From CS(=O)c1ccc(Br)cc1
1. [CH2-][S+](O)c1ccc(Br)cc1; barrier 50.8 ± 0.7 kcal/mol   ΔE = 29.0 ± 0.7 kcal/mol  ([1,3] hydrogen shift)
2. [CH2-][S+]1OC2CC(Br)=CC=C21; barrier 118.5 ± 0.7 kcal/mol   ΔE = 61.8 ± 0.7 kcal/mol


From CN(C)C(O)F.CP(C)C=C=O
1. CN(C)C(F)OC(=O)CP(C)C; barrier 35.6 ± 0.8 kcal/mol   ΔE = -29.9 ± 0.8 kcal/mol  (addition)
2. CNC.CP(C)C=C=O.O=CF; barrier 45.0 ± 0.8 kcal/mol   ΔE = 11.8 ± 0.8 kcal/mol  (loss of dimethylamine)